Lowest calculated barriers found (electronic energies, gas phase; products apart; from a machine-learned potential, ±0.7 kcal/mol)

CC(=O)SC(O)(Cl)N(C)P

| product | reaction energy (kcal/mol) | barrier (kcal/mol) | kind |
|---|---|---|---|
| CC(O)=S.CN(P)C(=O)Cl | -0.5 | 10.4 |  |
| CC(=O)SC(=O)N(C)P.Cl | -1.9 | 11.0 | loss of hydrogen chloride |
| CC(=O)[N+](C)(P)C(O)([S-])Cl | 30.3 | 34.1 | [1,3] shift of a group |
| CN1P[C@](C)(O)S[C@@]1(O)Cl | -3.5 | 48.5 |  |
| CC=O.CN1PSC1(O)Cl | 13.5 | 50.6 | loss of acetaldehyde |